Isomers, calculated energies in kcal/mol (electronic energies, gas phase; best shapes found; ±0.6 kcal/mol)

| isomer | energy |
|---|---|
| CC1=NCC1C(C)(C)C | 0.0 |
| C=N/C(C)=C/C(C)(C)C | 3.5 |
| C=C1NCC1C(C)(C)C | 5.5 |

| isomer | energy |
|---|---|
| C#CC(=O)C(C)[SiH3] | 0.0 |
| C#CC(O)C(=C)[SiH3] | 15.6 |
| C=C=COC(=C)[SiH3] | 23.1 |
| C#C[C@@H]1O[C@@]1(C)[SiH3] | 25.3 |

| isomer | energy |
|---|---|
| C=C(F)C1(C)C=CCC1 | 0.0 |
| C[C@@]12CC=C[C@@H]1C[C@H]2F | 1.0 |
| C[C@@]1(F)[C@H]2C=CC[C@]21C | 5.7 |
| C[C@@]12CC[C@H]3C[C@]1(F)[C@H]32 | 14.3 |

| isomer | energy |
|---|---|
| C=C/C(=N/CN)OC | 0.0 |
| C=C=C(NCN)OC | 19.0 |
| C=C1[NH2+]CN[C-]1OC | 59.2 |

| isomer | energy |
|---|---|
| C=C/C(N)=C(/C)F | 0.0 |
| C=C1[C@@H](N)[C@]1(C)F | 25.6 |
| C=C1[C@H](F)[C@@]1(C)N | 27.3 |

| isomer | energy |
|---|---|
| C/C=C(/C#CCN)CC | 0.0 |
| CCC(=C=C=CN)CC | 4.5 |
| CCC1(C#CCN)CC1 | 9.8 |
| CCC(=C=C1CN1)CC | 23.3 |
| CC[C@@H]1C#CCN[C@H]1C | 30.1 |